Isomers by computed energy, kJ/mol (gas phase, no zero-point energy; best shapes found; ±2 kJ/mol)

| isomer | energy |
|---|---|
| C=NB1CC[SiH2]C1=C | 0 |
| C#CB(CC[SiH3])N=C | 119 |
| C=NB1C[C@@H]2[SiH2][C@]12C | 136 |

| isomer | energy |
|---|---|
| C[Si]1(F)CN(S)O1 | 0 |
| C=[N+]([S-])[SiH](O)CF | 19 |
| O=NC[SiH](S)CF | 255 |
| FC[SiH]1CN(S)O1 | 288 |

| isomer | energy |
|---|---|
| C/C(=C/Br)C(C)C | 0 |
| C=C(CBr)C(C)C | 1 |
| C=C(CBr)CCC | 3 |
| CC(C)C1(Br)CC1 | 27 |

| isomer | energy |
|---|---|
| CNC(COC)C(C)=N | 0 |
| CO[C@H]1C[C@](C)(N)N1C | 13 |
| COC[C@@H]1N(C)[C@@]1(C)N | 66 |
| COC[C-]1[NH+](C)C1(C)N | 248 |

| isomer | energy |
|---|---|
| CCCOCC(=N)F | 0 |
| CCCOC/N=C/F | 31 |
| CCCO/C=C(/N)F | 55 |

| isomer | energy |
|---|---|
| S=CC1C=CCS1 | 0 |
| S=CC1C=CSC1 | 1 |
| S[C@@H]1[C@@H]2C=CS[C@H]12 | 26 |
| C=CCC(=S)C=S | 65 |